Calculated barriers (gas phase, electronic energies; relative to separate molecules; machine-learned potential, ±2 kJ/mol)

{"reactant": "F.O=C(F)CC(F)F", "reactions_kj_mol": [{"product": "OC(F)(F)CC(F)F", "barrier": 161, "type": "addition"}]}

* * *

{"reactant": "F.O=C(O)CC(=O)F", "reactions_kj_mol": [{"product": "O=C(F)CC(O)(O)F", "barrier": 146, "type": "addition"}, {"product": "O=C(O)CC(O)(F)F", "barrier": 161, "type": "addition"}, {"product": "O.O=C(F)CC(=O)F", "barrier": 173}]}

* * *

{"reactant": "F.O=C(F)CC(F)(F)F", "reactions_kj_mol": [{"product": "OC(F)(F)CC(F)(F)F", "barrier": 166, "type": "addition"}]}